Computed activation energies (electronic energies, gas phase; relative to separate molecules; closed-shell steps only)

reactant: CSC1=[C:1](F)C[S:2][CH2:3]1
product: CSC([C:1]1(F)C[S:2]1)=[CH2:3]
bonds: broken S2–C3; formed C1–S2
barrier: 60 ± 2 kcal/mol

reactant: CSC1=C(F)[CH2:1][S:2][CH2:3]1
product: CSC(/C(F)=[CH:1]\[SH:2])=[CH2:3]
bonds: broken C1–H4, S2–C3; formed S2–H4
barrier: 63 ± 1 kcal/mol

reactant: CSC1=[C:1](F)[CH2:2][S:3][CH2:4]1
product: CSC([CH:1](F)[CH:2]=[S:3])=[CH2:4]
bonds: broken C2–H5, S3–C4; formed C1–H5
barrier: 67 ± 1 kcal/mol

reactant: F[C:4]1=[C:3]([S:2][CH3:1])CSC1
product: F[C@:4]12CSC[C@@:3]1([CH3:1])[S:2]2
bonds: broken C1–S2; formed C1–C3, S2–C4
barrier: 67 ± 2 kcal/mol

reactant: C[Si:1](C)(C(CC1CC1)[OH:3])[CH3:2]
product: C[Si:1]1(C)C(CC2CC2)[O:3]1.[CH4:2]
bonds: broken Si1–C2, O3–H4; formed Si1–O3, C2–H4
barrier: 67 ± 1 kcal/mol

reactant: C[Si](C)(C)[CH:2]([CH2:1]C1CC1)[OH:3]
product: C1CC1[CH3:1].C[Si](C)(C)[CH:2]=[O:3]
bonds: broken C1–C2, O3–H4; formed C1–H4
barrier: 91 ± 1 kcal/mol

reactant: C/C=C/[C@@H](C)[C@@H:1]([CH3:2])[F:3]
product: C/C=C/C(C)[CH:1]=[CH2:2].[FH:3]
bonds: broken C1–F3, C2–H4; formed F3–H4
barrier: 60 ± 1 kcal/mol

reactant: C/[CH:1]=C/[C@H:2](C)[C@@H:3](F)[CH3:4]
product: C[CH2:1]/C=[CH:2]/C.F[CH:3]=[CH2:4]
bonds: broken C2–C3, C4–H5; formed C1–H5
barrier: 66 ± 1 kcal/mol

reactant: O[C@@:1]1([C@H]([SiH3])CCl)[CH2:2][NH:3][O:4]1
product: O[C:1](C([SiH3])CCl)=[O:4].[CH2:2]=[NH:3]
bonds: broken C1–C2, N3–O4
barrier: 41 ± 2 kcal/mol

reactant: [SiH3][C@H](CCl)[C@:2]1([OH:1])CN[O:3]1
product: [SiH3]C(CCl)[C:2](CN[OH:3])=[O:1]
bonds: broken O1–H4, C2–O3; formed O3–H4
barrier: 41 ± 1 kcal/mol

reactant: O[C@@]1([C@@H](CCl)[SiH3:1])C[NH:2]O1
product: O[C@@]12C[N:2](O1)[SiH2:1][C@@H]2CCl.[H:3][H:4]
bonds: broken Si1–H3, N2–H4; formed Si1–N2, H3–H4
barrier: 59 ± 1 kcal/mol

reactant: C/C(=C\Br)[NH+](N)[BH2-]C(=O)[CH:1]1[CH2:2][NH:3]1
product: C/C(=C\Br)[NH+](N)[BH2-]C(=O)[CH2:1][CH:2]=[NH:3]
bonds: broken C1–N3, C2–H4; formed C1–H4
barrier: 61 ± 2 kcal/mol

reactant: ClC1(Br)C[CH:4]=[CH:3]1.SC[CH:2](S)C=[CH2:1]
product: SC/[C:2](S)=C/[CH2:1][C@H:3]1[C@@](Cl)(Br)C[CH2:4]1
bonds: broken C2–H5; formed C1–C3, H5–C4
barrier: 34 ± 1 kcal/mol

reactant: ClC1(Br)C[CH:4]=[CH:3]1.SC[CH:2](S)C=[CH2:1]
product: SC/[C:2](S)=C\[CH2:1][C@@H:3]1[C@@](Cl)(Br)C[CH2:4]1
bonds: broken C2–H5; formed C1–C3, H5–C4
barrier: 35 ± 1 kcal/mol

reactant: ClC1(Br)[CH:3]=C[CH2:4]1.SCC(S)[CH:2]=[CH2:1]
product: SC[C@H](S)[C@H:2]([CH3:1])[C@H:3]1C=[CH:4][C@]1(Cl)Br
bonds: broken C4–H5; formed C1–H5, C2–C3
barrier: 40 ± 1 kcal/mol

reactant: ClC1(Br)[CH:3]=C[CH2:4]1.SCC(S)[CH:2]=[CH2:1]
product: SC[C@H](S)[C@H:2]([CH3:1])[C@@H:3]1C=[CH:4][C@]1(Cl)Br
bonds: broken C4–H5; formed C1–H5, C2–C3
barrier: 42 ± 1 kcal/mol

reactant: C=CC(CS)[SH:1].ClC1(Br)C[CH:3]=[CH:2]1
product: C=C[C@H](CS)[S:1][C@@H:3]1C[C@@](Cl)(Br)[CH2:2]1
bonds: broken S1–H4; formed S1–C3, H4–C2
barrier: 46 ± 1 kcal/mol